Calculated reactions, lowest barriers found (electronic energies, gas phase; relative to separate molecules; ±3 kJ/mol)

{
 "reactant": "B.N#CCc1cccs1",
 "reactions_kj_mol": [
  {
   "product": "N#CCC12[BH2-][S+]1CC=C2",
   "barrier": 135,
   "reaction_energy": -110
  },
  {
   "product": "N#CCC1C=CC2[BH2-][S+]21",
   "barrier": 137,
   "reaction_energy": -103
  }
 ]
}